[R]C1=CCC1 with hydroxylamine (addition): computed barriers for 6 substituents R (electronic energies, gas phase; relative to separate molecules; closed-shell steps only; lowest routes found; ±0.7 kcal/mol)

R = 4-methoxyphenyl: COc1ccc(C2=CCC2)cc1.NO → COc1ccc(C2(ON)CCC2)cc1

barrier, reaction energy (kcal/mol)
R = methoxycarbonyl, 47, -21
R = acetoxy, 47, -26
R = isopropyl, 45, -21
R = 4-methoxyphenyl, 44, -18
R = carboxymethyl, 47, -25
R = difluoromethyl, 53, -24